Calculated reactions, lowest barriers found (electronic energies, gas phase; products apart; from a machine-learned potential, ±0.7 kcal/mol)

Reactant: C=C(N)C(=C=CF)NOC
Product: C=C(N)C(=N)/C=C/F.C=O
Barrier: 30 kcal/mol
Reaction energy: -44 kcal/mol

Reactant: C=C(N)C(=C=CF)NOC
Product: C=C(N)C(=N)/C=C\F.C=O
Barrier: 32 kcal/mol
Reaction energy: -44 kcal/mol

Reactant: C=C(N)C(=C=CF)NOC
Product: CO[N-]C(=C=CF)C(C)=[NH2+]
Barrier: 41 kcal/mol
Reaction energy: 16 kcal/mol

Reactant: C=C(N)C(=C=CF)NOC
Product: CONC(=C=CF)C(C)=N
Barrier: 64 kcal/mol
Reaction energy: -5 kcal/mol

Reactant: C=C(N)C(=C=CF)NOC
Product: CON/C(C#CF)=C(\C)N
Barrier: 70 kcal/mol
Reaction energy: 12 kcal/mol